Loss of hydrogen fluoride: 6 computed examples (electronic energies, gas phase; products apart; closed-shell steps only; ±0.6 kcal/mol)

(reaction energy, barrier; kcal/mol)
- O=C1S[C@@](F)(P)N[C@@H]1C=S → F.O=C1SC(=P)NC1C=S: +3.7, 35.8
- C=CC(=C=O)[C@@H](O)[C@H](N)F → C=CC(=C=O)C(O)C=N.F: +16.0, 46.7
- CC1(F)C[SiH2]OO1 → CC1=C[SiH2]OO1.F: +14.7, 51.4
- CC1(F)CCP1 → CC1=PCC1.F: +11.0, 52.5
- CC(F)C1=NCSC1 → C=CC1=NCSC1.F: +12.1, 61.4
- C[C@@H](C(=O)C(O)O)[C@H](F)Cl → C/C(=C\Cl)C(=O)C(O)O.F: +10.7, 63.3